Calculated reaction path (gas phase, electronic energies; ±0.6 kcal/mol)

C[C@@H]1[C@@H]2OC[C@@]21C → C=C(C)C(C)C=O

Reactant (Å):
C 1.255 -0.738 1.516
C -0.093 -0.387 0.952
C -0.717 -1.122 -0.193
O 0.280 -1.585 -1.106
C 0.663 -0.214 -1.386
C -0.320 0.327 -0.363
C -1.126 1.574 -0.525
H 1.888 -1.192 0.756
H 1.153 -1.458 2.329
H 1.760 0.144 1.908
H -0.836 -0.081 1.681
H -1.669 -1.630 -0.181
H 1.727 -0.039 -1.221
H 0.391 0.047 -2.409
H -0.516 2.464 -0.361
H -1.551 1.636 -1.527
H -1.947 1.600 0.192

Transition state (Å), 40.3 kcal/mol above it:
C 1.132 -0.670 1.591
C -0.132 -0.328 0.799
C -0.607 -1.475 -0.033
O -0.170 -1.575 -1.251
C 0.605 -0.139 -1.418
C 0.019 0.631 -0.350
C -0.975 1.721 -0.621
H 1.923 -1.013 0.925
H 0.945 -1.455 2.327
H 1.484 0.225 2.103
H -0.919 -0.014 1.490
H -1.241 -2.286 0.307
H 1.631 -0.485 -1.310
H 0.385 0.163 -2.436
H -0.547 2.718 -0.494
H -1.375 1.673 -1.639
H -1.819 1.657 0.069

Product (Å), at -31.6 kcal/mol:
C 1.273 -0.784 1.246
C -0.063 -0.285 0.697
C -0.958 -1.495 0.529
O -1.434 -1.883 -0.508
C 1.157 0.747 -1.218
C 0.020 0.561 -0.547
C -1.266 1.202 -0.980
H 1.783 -1.412 0.518
H 1.119 -1.374 2.149
H 1.921 0.054 1.494
H -0.542 0.311 1.485
H -1.135 -2.053 1.468
H 2.089 0.294 -0.918
H 1.175 1.367 -2.104
H -1.687 1.806 -0.173
H -1.109 1.844 -1.843
H -2.001 0.443 -1.241

Bond lengths, start to saddle to product (Å; atoms in order): C3–C6 1.51, 2.22, 2.52; O4–C5 1.45, 1.64, 3.76


N#COC1CN=C1F → C=N/C(F)=C/OC#N (ring opening)

Reactant (Å):
N -2.440 -2.072 -0.432
C -1.863 -1.080 -0.598
O -1.232 0.036 -0.780
C 0.162 -0.048 -0.440
C 0.531 0.000 1.059
N 1.246 1.308 0.813
C 0.846 1.272 -0.392
F 1.054 2.151 -1.338
H 0.640 -0.825 -1.032
H -0.325 0.126 1.715
H 1.194 -0.782 1.412

Transition state (Å), 34.2 kcal/mol above it:
N -2.180 -2.153 -1.881
C -1.777 -1.153 -1.453
O -1.357 -0.026 -0.973
C -0.114 -0.078 -0.321
C 0.841 0.223 1.573
N 1.496 1.074 0.726
C 0.654 1.106 -0.265
F 0.553 2.096 -1.124
H 0.397 -1.023 -0.406
H -0.121 0.507 1.968
H 1.422 -0.494 2.143

Product (Å), at 5.2 kcal/mol:
N -2.325 -1.919 -2.438
C -1.839 -0.973 -1.975
O -1.330 0.106 -1.473
C -0.374 -0.109 -0.477
C 1.274 0.265 1.873
N 1.501 0.806 0.743
C 0.458 0.884 -0.165
F 0.403 2.039 -0.808
H -0.338 -1.087 -0.030
H 0.282 -0.069 2.180
H 2.101 0.139 2.558

Changing bonds at start, saddle and product (Å; atoms numbered as listed): C4–C5 1.54, 2.14, 2.89